Isomers by computed energy, kcal/mol (electronic energies, gas phase; best shapes found; ±0.5 kcal/mol)

CS(=O)(=O)c1csc(Br)c1 < CS(=O)(=O)c1ccc(Br)s1 < CC1(Br)C=CC(S(=O)[O-])=[S+]1 < CS(=O)(=O)C=C=CC(=S)Br < C=S(=O)(O)c1ccc(Br)s1 < CS(=O)(=O)C(=S)C=C=CBr
0.0, 0.9, 29.0, 42.8, 48.5, 48.7

NC1=CCC(=O)S1 < Nc1ccc(O)s1 < N=C1C=CC(O)S1 < N/C(S)=C/C=C=O < N=C=CCC(O)=S
0.0, 9.3, 12.9, 27.7, 29.1

C=C/C(S)=C/F < FC1CCC1=S < F[C@H]1C[C@@H]2S[C@H]12 < FC1CC=C1S < FCC1C=C1S
0.0, 2.9, 5.5, 6.7, 31.7

CC[C@]1(N)SCN[C@@H]1F < CCC(=N)C(F)NCS < C=N[C@H](F)[C@@](N)(S)CC
0.0, 12.8, 15.5